Easiest reactions found, calculated (gas phase, no zero-point energy; from a machine-learned potential)

product, reaction energy, barrier (kJ/mol)

**N=C=C(S)C=O**
N=C1OC=C1S	62 ± 2	99 ± 2
N#C/C(S)=C\O	-66 ± 2	107 ± 2
N=CC(=S)C=O	-7 ± 2	251 ± 9
Sc1cnoc1	13 ± 2	262 ± 2